Retro-[2+2] cycloaddition: 10 computed examples (gas phase, electronic energies; closed-shell steps only)

(barrier; kcal/mol)
C[C@H]1O[C@@H](C)O1 | CC=O.CC=O | 37 ± 1
ONC1CCO1 | C=CNO.C=O | 38 ± 1
CC/C(C)=N\C1(SN)CCO1 | C=C(/N=C(/C)CC)SN.C=O | 40 ± 1
CN=C=C(C)[C@@]1(O)C[C@@H](C)O1 | C=CC.CN=C=C(C)C(=O)O | 51 ± 1
CC[C@@]1(C#N)C[C@@](C)(O)O1 | C=C(C#N)CC.CC(=O)O | 58 ± 1
C=C1CSC1(C)Cl | C=C=C.CC(=S)Cl | 63 ± 1
C[C@@]1(SCCl)SC[C@H]1N | C=CN.CC(=S)SCCl | 63 ± 2
NC1(Cl)CSC1 | C=C(N)Cl.C=S | 67 ± 2
C[C@H]1C[C@H](CS)C1 | C=CC.C=CCS | 67 ± 2
CNC[C@@]1(NC)NC[C@H]1C | C=CC.CNCC(=N)NC | 69 ± 1